Easiest reactions found, calculated (gas phase, electronic energies; ±0.7 kcal/mol)

B/C(O)=C/CC(C)C(=C)Cl
1. C=CC(=[OH+])[BH2-]C/C(Cl)=C\C; activation energy 33.9 kcal/mol, reaction energy +16.0 kcal/mol  ([3,4] sigmatropic shift)
2. C=C(Cl)C(C)CCC1=[O+][BH2-]1; activation energy 67.9 kcal/mol, reaction energy -0.8 kcal/mol